Calculated reaction energies (electronic energies, gas phase; products apart; closed-shell steps only; machine-learned potential, ±0.5 kcal/mol)

Reactions of CC(C)C(P)NO

| product | reaction energy (kcal/mol) | kind |
|---|---|---|
| CC(C)/C=N/O.P | 10.1 |  |
| CC(C)C(=N)P.O | -26.6 | loss of water |
| CC(C)C(O)NP | -40.1 |  |
| CC(C)C=N.OP | -27.6 |  |
| CC(C)NC(O)P | -28.9 |  |